[1,5] shift of a group, calculated barrier and reaction energy (gas phase, no zero-point energy; closed-shell steps only; from a machine-learned potential)

(barrier, reaction energy; eV)
C/C(=C/N=C(/C)N)SS → CC(=S)/C=N\C(C)(N)S: 1.65 ± 0.03, 0.93 ± 0.03
CC1=CC(=O)C(O)O1 → CC(=O)/C=C1/OC1O: 1.72 ± 0.02, 1.48 ± 0.02
C=C/C=C\OC(=S)C(N)O → NC(O)C(=S)C/C=C\C=O: 2.40 ± 0.03, -0.21 ± 0.03
CO/C(C)=C(/Cl)C=N → CN/C=C(/Cl)C(C)=O: 2.51 ± 0.03, -0.97 ± 0.02
C=NC/C(C#CC)=C/CO → C=CC(=C=C(C)O)CN=C: 2.86 ± 0.03, -0.08 ± 0.03
CC1=NC(=C=O)NCC1C → CC(=O)C1=NC(C)=CCN1: 3.30 ± 0.04, -1.22 ± 0.03